[1,5] hydrogen shift: 6 computed examples (gas phase, electronic energies; closed-shell steps only; from a machine-learned potential, ±0.6 kcal/mol)

(reaction energy, barrier; kcal/mol)
Oc1ccc[nH]1 | OC1=NCC=C1 | 1.6 | 44.2
NC(=O)c1ccc[nH]1 | NC(=O)C1=NCC=C1 | 16.1 | 50.4
C#CCc1ccc(C(F)(F)F)[nH]1 | C#CCC1=NC(C(F)(F)F)C=C1 | 13.3 | 52.1
C=C1CC=C1C=S | C=C1C=C/C1=C\S | 4.1 | 68.4
ClCc1ccc(Br)[nH]1 | Cl/C=C1/C=CC(Br)N1 | 10.9 | 88.8
C=Cc1ccc(O)[nH]1 | C=CC1C=CC(=O)N1 | -3.6 | 98.8